[R]C=CCO (loss of water): computed barriers for 19 substituents R (gas phase, electronic energies; products apart; closed-shell steps only; lowest routes found; from a machine-learned potential)

R = methoxy: CO/C=C/CO → C=C=COC.O

| R | barrier (eV) | reaction energy (eV) |
|---|---|---|
| trifluoromethoxy | 3.37 ± 0.03 | 1.17 ± 0.03 |
| trifluoromethyl | 3.40 ± 0.02 | 1.02 ± 0.02 |
| 4-pyridyl | 3.41 ± 0.03 | 0.94 ± 0.03 |
| acetamido | 3.41 ± 0.02 | 1.11 ± 0.02 |
| methylsulfinyl | 3.43 ± 0.02 | 1.04 ± 0.02 |
| chloromethyl | 3.43 ± 0.02 | 0.99 ± 0.02 |
| methoxy | 3.44 ± 0.01 | 1.15 ± 0.01 |
| fluoromethyl | 3.45 ± 0.02 | 0.97 ± 0.02 |
| methoxycarbonyl | 3.49 ± 0.01 | 1.02 ± 0.02 |
| silyl | 3.51 ± 0.02 | 0.84 ± 0.02 |
| cyclopropyl | 3.51 ± 0.01 | 0.96 ± 0.01 |
| allyl | 3.52 ± 0.01 | 0.98 ± 0.01 |
| propargyl | 3.53 ± 0.01 | 1.00 ± 0.01 |
| dimethylamino | 3.53 ± 0.02 | 1.14 ± 0.02 |
| trimethylsilyl | 3.53 ± 0.02 | 0.79 ± 0.02 |
| isopropyl | 3.54 ± 0.01 | 0.97 ± 0.01 |
| ethyl | 3.54 ± 0.01 | 0.97 ± 0.01 |
| methylthio | 3.56 ± 0.02 | 1.01 ± 0.02 |
| 2-hydroxyethyl | 3.61 ± 0.01 | 0.96 ± 0.01 |